Calculated relative energies of isomers, kcal/mol (electronic energies, gas phase; best shapes found; ±0.6 kcal/mol)

isomer,energy
CCCC(Cl)C(=O)O,0.0
O=COCCCCCl,11.8
O[C@@H]1OCCC[C@H]1Cl,13.5
O[C@@H](Cl)[C@@H]1CCCO1,19.8
O=CC(Cl)CCCO,25.5

---

isomer,energy
C=C1[C@H](O)CC[C@H]1[C@@H](C)S,0.0
C=C[C@@H](O)[C@@H](C)[C@H]1S[C@@H]1C,10.4
C=C[C@@H](O)/C(C)=C/[C@@H](C)S,16.9
C/C(S)=C\[C@]1(C)[C@H](O)[C@@H]1C,20.4